Lowest calculated barriers found (gas phase, no zero-point energy; reactants and products apart; closed-shell steps only; ±0.6 kcal/mol)

COC(O)(C=O)PC
→ COC(=O)C=O.CP: Ea = 51.2 kcal/mol   reaction energy 5.1 kcal/mol
→ CO.CPC(=O)C=O: Ea = 51.9 kcal/mol   reaction energy 13.8 kcal/mol  (loss of methanol)
→ CO[C@]1(PC)O[C@@H]1O: Ea = 52.0 kcal/mol   reaction energy 15.9 kcal/mol
→ CO/C(C=O)=P/C.O: Ea = 56.0 kcal/mol   reaction energy 13.1 kcal/mol  (loss of water)
→ CO/C(C=O)=P\C.O: Ea = 57.2 kcal/mol   reaction energy 13.3 kcal/mol  (loss of water)
→ C/P=C(/O)C=O.CO: Ea = 57.3 kcal/mol   reaction energy 19.0 kcal/mol  (loss of methanol)
→ COC(=O)PC.[C-]#[O+].[H][H]: Ea = 62.3 kcal/mol   reaction energy 8.9 kcal/mol

* * *

C=C1CNCO1.CNC(N)[SiH3]
→ CN([C@H](N)[SiH3])[C@]1(C)CNCO1: Ea = 48.0 kcal/mol   reaction energy -19.9 kcal/mol  (addition)
→ CN[C@H](N)[SiH2]C[C@H]1CNCO1: Ea = 52.5 kcal/mol   reaction energy -27.5 kcal/mol  (addition)

* * *

CNN(C(C)=N)/C(=C/F)SC
→ CC#N.CNN/C(=C/F)SC: Ea = 65.7 kcal/mol   reaction energy 12.0 kcal/mol
→ C.CNN(C#N)/C(=C/F)SC: Ea = 108.9 kcal/mol   reaction energy 20.4 kcal/mol  (loss of methane)